Calculated reactions, lowest barriers found (gas phase, no zero-point energy; relative to separate molecules; products apart, ions in contact; closed-shell steps only; from a machine-learned potential)

reaction, barrier, reaction energy (kcal/mol)
FC(F)=NC1=CC1 >> C=C[C]N=C(F)F  28.5 ± 0.5  +10.2 ± 0.5
C1=CCSN=1.O=CC(O)O >> OC(O)[C@H]1O[C@@H]2CSN=C21  -0.5 ± 2.2  -56.3 ± 2.1
C1=CCSN=1.O=CC(O)O >> C1=CN=[S+]C1.[O-]C=C(O)O  4.3 ± 2.1  -47.3 ± 2.1
[NH2+]=CC1CO1 >> N[C]C1C[OH+]1  58.2 ± 0.3  +52.1 ± 0.4
C=C(CS)CSC >> C=C(C)CS.C=S  45.2 ± 0.5  +26.0 ± 0.5
C=C(CS)CSC >> CSCC1(C)CS1  55.5 ± 0.5  -4.5 ± 0.5
CCC(NN)N(C)NC >> C=N.CCC(NC)NN  68.2 ± 0.6  -1.4 ± 0.6
C#CC#C[C@H]1C=C1[C@H](C)O >> C#CC=C=C/C=C1\OC1C  67.2 ± 0.4  -12.2 ± 0.4